[1,5] hydrogen shift, calculated barrier and reaction energy (gas phase, no zero-point energy; closed-shell steps only; from a machine-learned potential)

(barrier, reaction energy; kJ/mol)
CC=C=C(O)/C(C)=C\O → C/C=C/C(O)=C(/C)C=O: 55 ± 2, -106 ± 2
C=CC(=C)SC1=COC(F)P1 → C=C/C(C)=[S+]/C1=COC(F)[P-]1: 135 ± 3, 103 ± 9
OC1=CCN=C1CCl → Oc1cc[nH]c1CCl: 158 ± 2, -39 ± 2
C/N=C1/OCC(C)=C1Cl → C=NC1=C(Cl)C(C)CO1: 402 ± 3, 35 ± 3